[1,3] hydrogen shift: 15 computed examples (gas phase, no zero-point energy; closed-shell steps only)

barrier, reaction energy in kcal/mol
BSC(S)N(C)C(C)C → BSC([S-])[NH+](C)C(C)C: 27.2 ± 0.7, 13.9 ± 0.6
NC1=C=CC(O)CC1 → N=C1C=CC(O)CC1: 27.8 ± 0.6, -41.8 ± 0.6
CNCS → C[NH2+]C[S-]: 31.1 ± 0.3, 21.0 ± 0.3
C=C(S)NCSBN → C=C([S-])[NH2+]CSBN: 32.4 ± 0.6, 18.1 ± 0.6
C=CC(F)C(=O)S → C=CC(F)C(O)=S: 33.0 ± 0.5, 3.8 ± 0.5
CC(=O)[C@@H](C)C(=S)[Si@@H](O)Cl → C/C(O)=C(\C)C(=S)[SiH](O)Cl: 55.7 ± 0.7, 5.6 ± 0.7
C#CC(C#N)C=O → C#C/C(C#N)=C/O: 60.9 ± 0.5, -5.3 ± 0.5
CC1N=C1C(N)=C=S → CC1N=C1C(=N)C=S: 61.9 ± 2.1, -4.2 ± 0.6
N#CC#CCC=O → N#CC#C/C=C/O: 62.2 ± 0.5, 1.8 ± 0.5
CC1=NOCPC1 → C=C1CPCON1: 66.3 ± 0.5, 10.7 ± 0.5
C/C(N)=C(\N)CN → CC(N)C(=N)CN: 68.5 ± 0.5, -2.3 ± 0.5
C=CC(=S)C(C)=O → C=CC(=S)C(=C)O: 69.1 ± 0.5, 4.8 ± 0.5
CC(C)(C)[NH2+]CC(=O)O → CC(C)(C)[NH2+]C=C(O)O: 71.8 ± 0.6, 20.5 ± 0.6
COC(N)C(=O)Cl → CO/C(N)=C(/O)Cl: 81.3 ± 0.5, 17.9 ± 0.5
N=CCC(=O)CCl → N/C=C/C(=O)CCl: 86.5 ± 0.5, -5.7 ± 0.5